Loss of formaldehyde, calculated barrier and reaction energy (electronic energies, gas phase; products apart; closed-shell steps only; from a machine-learned potential)

(barrier, reaction energy; kcal/mol)
CC[Si](C)(CO)OCN → C=O.CC[Si](C)(N)CO: 44.7 ± 0.7, 27.5 ± 0.6
C=C=C(CO)C(C)C=C → C=C=CC(C)C=C.C=O: 91.8 ± 0.4, 20.2 ± 0.4
C[C@@H](Cl)[C@@]1(C)CO1 → C=O.CC(C)=CCl: 87.2 ± 0.5, 10.9 ± 0.5
COCCC(C)(F)Cl → C=O.CCC(C)(F)Cl: 89.5 ± 2.1, 8.2 ± 0.6
C=CC(N)(CO)CCC → C/C=C(\N)CCC.C=O: 46.0 ± 0.6, 15.0 ± 0.6
CN=C=NC(CO)OCO → C=O.CN=C=NC(O)CO: 47.9 ± 0.7, 14.7 ± 0.7
CCC(C)(CO)SCCN → C=O.CCC(C)SCCN: 92.8 ± 0.7, 21.8 ± 0.7
CCC[C@@H](CC)[C@H](C)OC → C=O.CCCC(CC)CC: 87.6 ± 2.0, 11.3 ± 0.4
COC1(C)CCC=N1 → C=O.CC1=NCCC1: 45.9 ± 0.6, 11.8 ± 0.6
CCOC(O)(CC=N)CCO → C=O.CCOC(C)(O)CC=N: 104.8 ± 0.8, 19.4 ± 0.8
CCC(=C=NN)OCO → C=O.CCC([O-])=C=[NH+]N: 27.9 ± 0.6, 24.0 ± 0.7
C/C=C(\C)C(C)(N)SCO → C/C=C(\C)C(C)(N)S.C=O: 55.1 ± 0.7, 20.7 ± 0.7